Calculated reaction energies (electronic energies, gas phase; relative to separate molecules; ±0.5 kcal/mol)

Reactions of C/C(F)=C1\CS1.OCC1(O)C=N1
1. C/C(F)=C(\C)SC(O)(C#N)CO; ΔE = -64.3 kcal/mol


Reactions of CO[C@@H]1O[C@H]1C#N
1. COC(C#N)C=O; ΔE = -13.2 kcal/mol
2. COCC(=O)C#N; ΔE = -14.1 kcal/mol
3. COC(=O)CC#N; ΔE = -43.5 kcal/mol
4. N#C[C@H](O)[C@H]1CO1; ΔE = -6.0 kcal/mol